[1,2] shift of a group, calculated (electronic energies, gas phase; closed-shell steps only)

reaction energy, barrier in kcal/mol
- CC(C)(C)N=C=[OH+] → CC(C)=[N+](C)[C]O: 19.8 ± 0.5, 68.4 ± 0.5
- NC#C/C(=N\O)P1=[NH+]CC=1[O-] → NC#C/C(=N\O)P1NC[C]O1: 23.5 ± 0.8, 67.7 ± 2.1
- C[C@]1(Cl)SNC[C@H]1F → C[C-]1C(F)CN[S+]1Cl: 21.8 ± 0.6, 36.2 ± 0.6
- NCC1=CC([O-])(O)C=CC1=O → NCC1=C([O-])C=CC(=O)C1O: -1.4 ± 0.8, 16.4 ± 0.8
- C[SiH](C)C(=S)OCN → C[SiH](C)S[C]OCN: 27.6 ± 0.6, 39.6 ± 0.6
- CC(OCF)OC1(N=O)CC1 → CC(OCF)OC1=[N+]([O-])CC1: -12.7 ± 0.8, 29.2 ± 0.9
- CC1=CN(N)C(CN=O)O1 → CC1=C[N-][NH2+]C(CN=O)O1: 27.6 ± 0.7, 68.8 ± 2.1
- C#CC(=S)[C@](S)(Br)[C@H](C)N → C#C/C([S-])=C(\[SH+]Br)C(C)N: 15.9 ± 0.7, 38.2 ± 0.7
- NCC1=CC([O-])(O)C=CC1=O → NCC1=CC(=O)C(O)C=C1[O-]: -1.6 ± 0.8, 15.7 ± 0.8
- O=C=C(Br)/N=C\Cl → [O-]C(Br)=C=[N+]=CCl: 14.4 ± 0.5, 22.7 ± 0.5